Calculated barriers (electronic energies, gas phase; machine-learned potential)

reactant: CC[CH2:1][CH2:2][O:3]/C(CN)=[CH:4]/Cl
product: CC[CH:1]=[CH2:2].NCC(=[O:3])[CH2:4]Cl
bonds: broken C1–H5, C2–O3; formed C4–H5
barrier: 46.1 ± 0.7 kcal/mol

reactant: CCCCO/[C:1](=[CH:2]/Cl)[CH2:3]N
product: CCCCO[C@H:1]1[C@@H:2](Cl)[C@H:3]1N
bonds: broken C3–H4; formed C1–H4, C2–C3
barrier: 70.3 ± 0.7 kcal/mol

reactant: CC[CH2:1][CH2:2][O:3]/C(=C/Cl)CN
product: CC[CH:1]=[CH2:2].NC/C(=C\Cl)[OH:3]
bonds: broken C1–H4, C2–O3; formed O3–H4
barrier: 70.5 ± 0.7 kcal/mol

reactant: CCCCO/[C:1](C[NH2:3])=[CH:2]/Cl
product: CCCCO[C:1]1([CH2:2]Cl)C[NH:3]1
bonds: broken N3–H4; formed C1–N3, C2–H4
barrier: 73.4 ± 0.7 kcal/mol

reactant: C[CH2:1]CC[O:2]/[C:3](=C/Cl)CN
product: C[CH:1](CC[OH:2])/[C:3](=C/Cl)CN
bonds: broken C1–H4, O2–C3; formed C1–C3, O2–H4
barrier: 111.8 ± 0.7 kcal/mol

reactant: CC([OH:1])=[C:2](N)[NH2:3]
product: CC([O-:1])=[C:2]=[NH2+].[NH3:3]
bonds: broken O1–H4, C2–N3; formed N3–H4
barrier: 40.9 ± 0.4 kcal/mol

reactant: CC(O)=C([NH2:1])[NH2:2]
product: C/C(O)=C(\[NH-:1])[NH3+:2]
bonds: broken N1–H3; formed N2–H3
barrier: 55.8 ± 0.5 kcal/mol

reactant: C[C:1](O)=C(N)[NH2:2]
product: C[CH:1](O)C(N)=[NH:2]
bonds: broken N2–H3; formed C1–H3
barrier: 56.1 ± 0.4 kcal/mol

reactant: C#CC1=C[O:1][NH:2]1
product: C#CC(C=[O:1])=[NH:2]
bonds: broken O1–N2
barrier: 19.3 ± 2.0 kcal/mol